Isomers by computed energy, kJ/mol (electronic energies, gas phase; best shapes found; ±4 kJ/mol)

| isomer | energy |
|---|---|
| CC(=O)NCC(=O)CP(=O)(O)O | 0 |
| CC(=O)NC/C(O)=C/P(=O)(O)O | 20 |
| CC1=NCC(O)(CP(=O)(O)O)O1 | 40 |
| C/C(O)=N/CC(=O)CP(=O)(O)O | 48 |
| CC(=O)N1CC(=O)CP1(O)(O)O | 110 |
| CC(=O)NCC(=O)C=P(O)(O)O | 140 |

| isomer | energy |
|---|---|
| CC(=O)/[N+](C)=C\C(C)(C)C | 0 |
| CC1=[N+](C)C(C(C)(C)C)O1 | 4 |
| C=C(O)/[N+](C)=C\C(C)(C)C | 43 |